[1,2] hydrogen shift, calculated (electronic energies, gas phase; closed-shell steps only; machine-learned potential)

(barrier, reaction energy; kcal/mol)
C/C=C(/CC)NC#CS → C/C=C(/CC)[NH+]=C=C[S-]: 40.0 ± 0.6, 7.3 ± 0.6
C=CC(O)C#CSC(C)(C)F → C=C/C(O)=C\[C]SC(C)(C)F: 55.1 ± 0.8, 11.3 ± 0.8
CC(=S)OB(O)/C=N/O → CC(=S)OB(O)/C=[NH+]/[O-]: 55.2 ± 0.6, 5.0 ± 0.6
C[SiH]1C=CNC1 → C[Si-]1CC=[NH+]C1: 66.7 ± 0.4, 42.8 ± 0.4
C=NC(C)(CC)CPC → [CH]NC(C)(CC)CPC: 80.9 ± 0.6, 34.1 ± 0.6
CC1=C(N)C(=S)C1F → CC1C(=[NH2+])C([S-])=C1F: 87.5 ± 2.1, 17.1 ± 0.6